Loss of carbon monoxide, calculated (electronic energies, gas phase; products apart; closed-shell steps only; machine-learned potential)

barrier, reaction energy in kJ/mol
NOCC(=O)C(=O)Cl | NOCC(=O)Cl.[C-]#[O+] | 128 ± 2 | -8 ± 2
O=C(F)CC#CO | C=C=C(O)F.[C-]#[O+] | 267 ± 2 | 50 ± 2
CC(=C=O)C1C=C1O | C/C=C/C=C=O.[C-]#[O+] | 192 ± 1 | -186 ± 1
O=CC1=C(F)C(=O)C1=O | O=CC1=C(F)C1=O.[C-]#[O+] | 220 ± 3 | 121 ± 3
O=C(Br)[C@@]1(Br)CC[C@H]1Cl | ClC1CCC1(Br)Br.[C-]#[O+] | 324 ± 3 | 36 ± 3
CC(CNN)C(N)=C=O | CC(C=N)CNN.[C-]#[O+] | 310 ± 3 | -33 ± 3